Easiest reactions found, calculated (gas phase, electronic energies; products apart; closed-shell steps only)

reaction, reaction energy, barrier (kJ/mol)
CC(C)=C1CC(=C=S)C=N1 -> CC(C)=C=N/C=C1\CC1=S | 237 ± 3 | 323 ± 3
CC(C)=C1CC(=C=S)C=N1 -> CC(C)=C1C=C(C#[S+])C[N-]1 | 182 ± 9 | 382 ± 3
CC(C)=C1CC(=C=S)C=N1 -> CC1(C)C(=S)[C@@]23C=N[C@@]12C3 | 269 ± 3 | 407 ± 9
[NH2+]=C1C[SiH-][SiH2]CO1 -> N[C@@]12C[Si@@H]1[SiH2]CO2 | 32 ± 2 | 47 ± 2
[NH2+]=C1C[SiH-][SiH2]CO1 -> NC1C=[SiH][SiH2]CO1 | 24 ± 2 | 224 ± 2
CC(=C=NO)CCON -> CC(O)(C#N)CCON | -257 ± 3 | 126 ± 9
CC(=C=NO)CCON -> C=CC(C)=C=NO.NO | 68 ± 3 | 292 ± 3
CN1CCC(=O)C1Br -> CN1[C]C(O)(Br)CC1 | 150 ± 2 | 290 ± 2
CN1CCC(=O)C1Br -> CBr.O=C1C=NCC1 | 75 ± 2 | 314 ± 3
CN1CCC(=O)C1Br -> C=NCC/C(O)=C\Br | 106 ± 2 | 322 ± 2
CN1CCC(=O)C1Br -> C=NCC/C(O)=C/Br | 99 ± 2 | 323 ± 3
CN1CCC(=O)C1Br -> CN1CC=C(O)C1Br | 44 ± 2 | 369 ± 2
CN1CCC(=O)C1Br -> C/N=C/Br.C=CC=O | 176 ± 2 | 397 ± 9
CN1CCC(=O)C1Br -> C/N=C/C/C(O)=C/Br | 90 ± 2 | 397 ± 9